Computed reactions and their energies (gas phase, no zero-point energy; products apart; closed-shell steps only)

reaction, reaction energy (kcal/mol)
C=C(C=O)CC=O -> C=C1C=COC1O | +1.6 ± 0.3
C=C(C=O)CC=O -> C=C(C)C=O.[C-]#[O+] | -1.9 ± 0.3
C=C(C=O)CC=O -> C1=C2COC(C2)O1 | +59.0 ± 0.3
C=C(C=O)CC=O -> C=C(C=O)/C=C/O | +4.7 ± 0.3
C=C(C=O)CC=O -> O=CC1=CCOC1 | +3.4 ± 0.3
NC12C=C(CCC1)ON2 -> N[C@]12CCCC(=O)[C@H]1N2 | -68.5 ± 0.7
NC12C=C(CCC1)ON2 -> C=C.C=C1C=C(N)NO1 | -5.7 ± 0.6
CCC1=C(C)COCC1=O -> C=C(C)C(=C=O)CC.C=O | +36.2 ± 0.4
CCC1=C(C)COCC1=O -> CC/C=C(\C)COC=C=O | +39.8 ± 0.4
CCC1=C(C)COCC1=O -> C=C1COCC(O)=C1CC | +11.8 ± 0.4
CC(C=N)(PO)SCCl -> C/C(C=N)=P\O.SCCl | +12.4 ± 0.6
CCCC1=NCC1O -> C=N/C(=C/O)CCC | -2.2 ± 0.6
CCCC1=NCC1O -> C=N/C(=C\O)CCC | -8.7 ± 0.6
CCCC1=NCC1O -> CCC[C@]12NC[C@H]1O2 | +16.0 ± 0.6
CCCC1=NCC1O -> CC/C=C1/NCC1O | +3.8 ± 0.6
CCCC1=NCC1O -> CCC/C(C=O)=N/C | -8.7 ± 0.6
CCCC1=NCC1O -> CCCC1=NC=C1.O | +45.5 ± 0.6
CC1C=COCN1 -> C/C=C/C=O.C=N | +22.7 ± 0.5
CC1C=COCN1 -> C/C=C\C=O.C=N | +25.2 ± 0.5
CC1C=COCN1 -> C=NC(C)CC=O | +4.0 ± 0.5
CC1C=COCN1 -> C=C/C=C\OCN | +14.2 ± 0.5